Isomers by computed energy, kcal/mol (electronic energies, gas phase; best shapes found; ±0.4 kcal/mol)

C1=NC[C@@H]2C[C@H]12 < C=C/C=C\N=C < C=N[C@@H]1[C@@H]2C[C@@H]21
0.0, 9.7, 38.9

---

C=C(C)/N=C\Br < C=NC(=C)CBr < C=NC1(Br)CC1 < BrCN=C1CC1 < C=C1CN1CBr
0.0, 5.0, 12.3, 22.9, 28.6